[R]C(C=C)SC=CBr: computed barriers for 5 substituents R (gas phase, no zero-point energy; products apart; lowest routes found; ±3 kJ/mol)

R = hydroxy: C=CC(O)S/C=C/Br → C/C=C/O.S=C=CBr

barrier relative to R = H, reaction energy (kJ/mol)
2-furyl: -25, 82
hydroxy: -21, 98
carboxy: -16, 83
chloromethyl: -10, 101
H: 0, 112
(R = H: 196 kJ/mol)